Computed barriers for different R in [R]CC(=NC)OC (loss of formaldehyde) (electronic energies, gas phase; closed-shell steps only; lowest routes found; ±0.6 kcal/mol)

R = cyano: C/N=C(\CC#N)OC → C=O.CN[C]CC#N

barrier, kcal/mol
C/N=C(\CC(F)F)OC → C=O.CN[C]CC(F)F: 85
C/N=C(\CCOC)OC → C=O.CN[C]CCOC: 88
C=CCC/C(=N\C)OC → C=CCC[C]NC.C=O: 85
C/N=C(\CCl)OC → C=O.CN[C]CCl: 82
C/N=C(\CC(=O)OC)OC → C=O.CN[C]CC(=O)OC: 87
C/N=C(\CC#N)OC → C=O.CN[C]CC#N: 85